Lowest calculated barriers found (electronic energies, gas phase; relative to separate molecules; products apart, ions in contact; closed-shell steps only)

Reactant: C1=[S+][SiH-]O1.CN1NC=C1N=O
Product: C[N+]12NCC1=NO[Si-]2SC=O
Barrier: 19 ± 1 kcal/mol
Reaction energy: -71 ± 1 kcal/mol

Reactant: CN1C(F)N1C
Product: C/N=[N+](/C)[CH-]F
Barrier: 44 ± 1 kcal/mol
Reaction energy: 13 ± 1 kcal/mol

Reactant: CN1C(F)N1C
Product: C/N=C(\F)NC
Barrier: 45 ± 2 kcal/mol
Reaction energy: -43 ± 1 kcal/mol

Reactant: CN1C(F)N1C
Product: C/N=C(/F)NC
Barrier: 45 ± 1 kcal/mol
Reaction energy: -40 ± 1 kcal/mol

Reactant: CN1C(F)N1C
Product: C=NC(F)NC
Barrier: 46 ± 1 kcal/mol
Reaction energy: -32 ± 1 kcal/mol

Reactant: CN1C(F)N1C
Product: C/N=C/N(C)F
Barrier: 62 ± 2 kcal/mol
Reaction energy: 10 ± 1 kcal/mol

Reactant: CN1C(F)N1C
Product: C/N=C\N(C)F
Barrier: 68 ± 2 kcal/mol
Reaction energy: 15 ± 1 kcal/mol

Reactant: CN1C(F)N1C
Product: C/N=C\F.C=N
Barrier: 70 ± 2 kcal/mol
Reaction energy: -13 ± 1 kcal/mol

Reactant: CN1C(F)N1C
Product: CF.CN1C=N1
Barrier: 98 ± 1 kcal/mol
Reaction energy: 39 ± 1 kcal/mol

Reactant: C=C=C=C(N)O.O=C(S)OCBr
Product: CC#CC(=[NH2+])O.O=C([S-])OCBr
Barrier: 10 ± 1 kcal/mol
Reaction energy: -18 ± 1 kcal/mol

Reactant: C=C=C=C(N)O.O=C(S)OCBr
Product: C=C=C=C(N)OC(O)(S)OCBr
Barrier: 40 ± 1 kcal/mol
Reaction energy: 9 ± 1 kcal/mol

Reactant: CCSC(=N)O.S/C=C\OCCl
Product: CCSC(N)=O.S/C=C\OCCl
Barrier: 36 ± 1 kcal/mol
Reaction energy: -16 ± 1 kcal/mol

Reactant: CCSC(=N)O.S/C=C\OCCl
Product: CCSC(=N)S/C=C\OCCl.O
Barrier: 47 ± 1 kcal/mol
Reaction energy: -5 ± 1 kcal/mol

Reactant: CC1=C(C#CO)[C@@H](O)[C@H](O)C1
Product: CC1=C(C=C=O)[C@@H](O)[C@H](O)C1
Barrier: 60 ± 1 kcal/mol
Reaction energy: -28 ± 1 kcal/mol

Reactant: CC1=C(C#CO)[C@@H](O)[C@H](O)C1
Product: CC1=CC(O)C=C1C#CO.O
Barrier: 67 ± 1 kcal/mol
Reaction energy: 15 ± 1 kcal/mol

Reactant: CC1=C(C#CO)[C@@H](O)[C@H](O)C1
Product: C/C(=C\C#CO)CC(O)C=O
Barrier: 86 ± 1 kcal/mol
Reaction energy: 11 ± 1 kcal/mol

Reactant: CC1=C(C#CO)[C@@H](O)[C@H](O)C1
Product: C/C(CC=O)=C(\C#CO)CO
Barrier: 90 ± 1 kcal/mol
Reaction energy: 14 ± 1 kcal/mol

Reactant: CC1=C(C#CO)[C@@H](O)[C@H](O)C1
Product: C[C@H]1C[C@@H](O)[C@@H]2OC(O)=C=C21
Barrier: 94 ± 1 kcal/mol
Reaction energy: 8 ± 1 kcal/mol

Reactant: C1=C2SCCC12.C[SiH2]C#N
Product: C[Si@@H](C#N)[C@H]1[C@@H]2CCS[C@@H]21
Barrier: 32 ± 1 kcal/mol
Reaction energy: -73 ± 1 kcal/mol

Reactant: C1=C2SCCC12.C[SiH2]C#N
Product: C[SiH2]/C=N/C12C=C1CCS2
Barrier: 41 ± 1 kcal/mol
Reaction energy: 2 ± 1 kcal/mol

Reactant: C=C1CC2ONC=C12
Product: C=C1CC1(C=N)C=O
Barrier: 28 ± 2 kcal/mol
Reaction energy: -42 ± 1 kcal/mol

Reactant: C/C=C/C(=O)P.SCCS
Product: CC(CC(=O)P)SCCS
Barrier: 40 ± 1 kcal/mol
Reaction energy: -21 ± 1 kcal/mol

Reactant: C/C=C/C(=O)P.SCCS
Product: C[C@@H](/C=C(\O)P)[C@H](S)CS
Barrier: 46 ± 1 kcal/mol
Reaction energy: -12 ± 1 kcal/mol

Reactant: C/C=C/C(=O)P.SCCS
Product: CCC(SCCS)C(=O)P
Barrier: 47 ± 1 kcal/mol
Reaction energy: -19 ± 1 kcal/mol

Reactant: ClOC1CO1.O=C1[C@@H](F)[C@@H]1Cl
Product: O=C(O[C@H]1CO1)[C@@H](F)C(Cl)Cl
Barrier: 33 ± 2 kcal/mol
Reaction energy: -103 ± 1 kcal/mol

Reactant: C=C/C(ON)=C(/C)O
Product: C/C=C(/ON)C(C)=O
Barrier: 25 ± 1 kcal/mol
Reaction energy: -12 ± 1 kcal/mol

Reactant: C=C/C(ON)=C(/C)O
Product: C=C(O)/C(=C\C)ON
Barrier: 64 ± 1 kcal/mol
Reaction energy: 1 ± 1 kcal/mol

Reactant: O=CC1(NCl)CS1
Product: O=C/C(CS)=N\Cl
Barrier: 38 ± 2 kcal/mol
Reaction energy: -4 ± 1 kcal/mol

Reactant: O=CC1(NCl)CS1
Product: O=C=C(CS)NCl
Barrier: 41 ± 1 kcal/mol
Reaction energy: 8 ± 1 kcal/mol

Reactant: O=CC1(NCl)CS1
Product: C=[S+]/C(=C/[O-])NCl
Barrier: 47 ± 2 kcal/mol
Reaction energy: 24 ± 1 kcal/mol

Reactant: O=CC1(NCl)CS1
Product: O=CC1(CCl)NS1
Barrier: 56 ± 1 kcal/mol
Reaction energy: -14 ± 1 kcal/mol

Reactant: O=CC1(NCl)CS1
Product: O=CC1(SCl)CN1
Barrier: 72 ± 1 kcal/mol
Reaction energy: -10 ± 1 kcal/mol

Reactant: C=C1SCC(C)N1C(C)=S
Product: C=C([S-])[N+]1=C(C)SCC1C
Barrier: 43 ± 1 kcal/mol
Reaction energy: 17 ± 1 kcal/mol

Reactant: C=C1SCC(C)N1C(C)=S
Product: C=C(/N=C(\C)S)S/C=C\C
Barrier: 81 ± 1 kcal/mol
Reaction energy: 24 ± 1 kcal/mol